Isomers by computed energy, kcal/mol (electronic energies, gas phase; best shapes found; ±0.6 kcal/mol)

| isomer | energy |
|---|---|
| C=C[Si@H]1CO[C@@H](C)N1 | 0 |
| C/C=N/[SiH]1CCOC1 | 1 |
| C=CN[SiH](C=C)CO | 10 |
| C=C[SiH](CO)/N=C/C | 10 |
| C/C=N/[Si@H]1CO[C@@H]1C | 20 |
| C=CN1[C@H](C)[Si@H]1CO | 35 |
| C=C[Si-](CO)/[NH+]=C/C | 42 |

| isomer | energy |
|---|---|
| N#C[C@@H]1C=C[C@H](S)C=C1 | 0 |
| N#C[C@H]1[C@H]2C=C(S)C[C@@H]12 | 7 |
| N#CC1=C[C@H]2[C@H](S)[C@H]2C1 | 7 |
| N#CC1=C[C@H]2[C@@H](S)[C@H]2C1 | 8 |
| S[C@@H]1C=C[C@]2(C=C1)C=N2 | 36 |